Computed reactions, easiest found (gas phase, no zero-point energy; reactants and products apart)

Start: CN=C=CC(O)OC
→ C#CNC.COC=O: energy change +16 ± 1 kcal/mol   activation energy 42 ± 1 kcal/mol
→ CN=C=CC=O.CO: energy change +8 ± 1 kcal/mol   activation energy 43 ± 1 kcal/mol
→ C=C=NC.COC=O: energy change 0 ± 1 kcal/mol   activation energy 59 ± 1 kcal/mol
→ CN=C=C=COC.O: energy change +25 ± 1 kcal/mol   activation energy 70 ± 1 kcal/mol


Start: CC1=C=C(N)C(S)CO1
→ CC1=CC(=N)C(S)CO1: energy change -41 ± 1 kcal/mol   activation energy 31 ± 1 kcal/mol
→ CC1=C[C@@]2(N)S[C@H]2CO1: energy change -34 ± 1 kcal/mol   activation energy 33 ± 1 kcal/mol
→ C=CS.CC(=O)C#CN: energy change +12 ± 1 kcal/mol   activation energy 47 ± 1 kcal/mol


Start: O=C(O)CC(Br)Oc1ccccc1
→ Br.O=C(O)/C=C/Oc1ccccc1: energy change +18 ± 1 kcal/mol   activation energy 41 ± 1 kcal/mol
→ OC1=C[C@@H](Br)O[C@@H]2C=CC=C[C@H]2O1: energy change +51 ± 1 kcal/mol   activation energy 82 ± 1 kcal/mol


Start: NC(=O)CCBr.[SiH4]
→ NC(CCBr)O[SiH3]: energy change -25 ± 1 kcal/mol   activation energy 35 ± 1 kcal/mol


Start: CBC.CCCCBr
→ CB(C)CCCCBr.[H][H]: energy change +4 ± 1 kcal/mol   activation energy 29 ± 1 kcal/mol
→ CCC(CBr)B(C)C.[H][H]: energy change +4 ± 1 kcal/mol   activation energy 32 ± 1 kcal/mol
→ C.CBC(CC)CBr: energy change 0 ± 1 kcal/mol   activation energy 37 ± 1 kcal/mol
→ C.CBCCCCBr: energy change 0 ± 1 kcal/mol   activation energy 38 ± 1 kcal/mol
→ CB(C)Br.CCCC: energy change -35 ± 1 kcal/mol   activation energy 50 ± 1 kcal/mol


Start: C#[N+][O-].CC(C)C(C)Br
→ CC(C)C(C)O/N=C\Br: energy change -25 ± 1 kcal/mol   activation energy 47 ± 1 kcal/mol
→ CC(C)C(Br)C/C=N\O: energy change -33 ± 1 kcal/mol   activation energy 50 ± 1 kcal/mol
→ CC(C)C(C)Br.[C-]#[N+]O: energy change +15 ± 1 kcal/mol   activation energy 65 ± 1 kcal/mol


Start: CC(Br)CC1CCC1
→ Br.C/C=C/C1CCC1: energy change +22 ± 1 kcal/mol   activation energy 52 ± 1 kcal/mol
→ Br.C=CCC1CCC1: energy change +24 ± 1 kcal/mol   activation energy 54 ± 1 kcal/mol
→ C=C.C=CCC(C)Br: energy change +23 ± 1 kcal/mol   activation energy 69 ± 2 kcal/mol
→ CC/C=C/CC(C)Br: energy change -5 ± 1 kcal/mol   activation energy 78 ± 2 kcal/mol
→ C=C(CC)CC(C)Br: energy change -5 ± 1 kcal/mol   activation energy 83 ± 2 kcal/mol
→ CCC[C@H]1C[C@@H](Br)C1: energy change 0 ± 1 kcal/mol   activation energy 84 ± 2 kcal/mol


Start: C=CC(=C)C.CC(Br)c1ccccc1
→ C=C[C@@]1(C)C[C@H]2C=C[C@@H]1C=C2[C@@H](C)Br: energy change +5 ± 1 kcal/mol   activation energy 36 ± 1 kcal/mol
→ CC1=CC[C@@H]2C=CC([C@H](C)Br)=C[C@@H]2C1: energy change -10 ± 1 kcal/mol   activation energy 39 ± 1 kcal/mol


Start: CC1(N)N=NCON1
→ C=O.CC(=N)N.N#N: energy change -69 ± 1 kcal/mol   activation energy 29 ± 1 kcal/mol
→ CC1=NN=CON1.N: energy change +6 ± 1 kcal/mol   activation energy 46 ± 1 kcal/mol
→ CC1=NOCN=N1.N: energy change +8 ± 1 kcal/mol   activation energy 54 ± 1 kcal/mol
→ C=C(N)NOCN=N: energy change +19 ± 1 kcal/mol   activation energy 60 ± 1 kcal/mol
→ CNC1(N)N=NCO1: energy change -39 ± 1 kcal/mol   activation energy 71 ± 1 kcal/mol


Start: CC(Br)CO
→ Br.C=CCO: energy change +25 ± 1 kcal/mol   activation energy 52 ± 1 kcal/mol
→ Br.C/C=C/O: energy change +20 ± 1 kcal/mol   activation energy 56 ± 1 kcal/mol
→ Br.C/C=C\O: energy change +20 ± 1 kcal/mol   activation energy 56 ± 1 kcal/mol
→ Br.CCC=O: energy change +11 ± 1 kcal/mol   activation energy 57 ± 1 kcal/mol
→ Br.CC1CO1: energy change +33 ± 1 kcal/mol   activation energy 57 ± 1 kcal/mol
→ CC(O)CBr: energy change -1 ± 1 kcal/mol   activation energy 58 ± 1 kcal/mol
→ OCCCBr: energy change +3 ± 1 kcal/mol   activation energy 66 ± 1 kcal/mol
→ C=C(C)Br.O: energy change +14 ± 1 kcal/mol   activation energy 75 ± 1 kcal/mol
→ CC(Br)C=O.[H][H]: energy change +28 ± 1 kcal/mol   activation energy 96 ± 1 kcal/mol
→ C=O.CCBr: energy change +22 ± 1 kcal/mol   activation energy 98 ± 1 kcal/mol


Start: C=[N+](C)[O-].N#CCCBr
→ CN1CN=C(CCBr)O1: energy change -25 ± 1 kcal/mol   activation energy 12 ± 1 kcal/mol
→ CN(CBr)OCCC#N: energy change -13 ± 1 kcal/mol   activation energy 30 ± 1 kcal/mol


Start: CO[C@@](C)(C#CBr)[C@@H](F)Cl
→ C=O.CC(=C=CBr)C(F)Cl: energy change +1 ± 1 kcal/mol   activation energy 45 ± 1 kcal/mol